Computed reactions, easiest found (gas phase, electronic energies; products in contact; closed-shell steps only)

From CC(C)([OH2+])B(O)O
* C.CC(=[OH+])B(O)O, ΔE 33 ± 2 kJ/mol; Ea = 238 ± 2 kJ/mol  (loss of methane)
* CC(C)=[OH+].OBO, ΔE 8 ± 2 kJ/mol; Ea = 239 ± 2 kJ/mol
* CC(=[OH+])CB(O)O.[H][H], ΔE 56 ± 2 kJ/mol; Ea = 262 ± 2 kJ/mol  (loss of hydrogen)
* CC(C)[OH2+].O=BO, ΔE 11 ± 2 kJ/mol; Ea = 364 ± 2 kJ/mol

* * *

From CC(C)([OH2+])c1ccccc1
* CC(C)(O)C1=C[CH+]C=CC1, ΔE 37 ± 2 kJ/mol; Ea = 100 ± 2 kJ/mol  ([1,4] hydrogen shift)
* C.CC(=[OH+])c1ccccc1, ΔE -18 ± 2 kJ/mol; Ea = 236 ± 2 kJ/mol  (loss of methane)

* * *

From C=CCC(C)(C)[OH2+]
* C=CC.CC(C)=[OH+], ΔE -2 ± 1 kJ/mol; Ea = 85 ± 1 kJ/mol  (loss of propene)

* * *

From COCC(C)(C)[OH2+]
* C[OH+]CC(C)(C)O, ΔE -7 ± 1 kJ/mol; Ea = 3 ± 1 kJ/mol  ([1,4] hydrogen shift)
* C[OH+]CC(C)CO, ΔE -17 ± 1 kJ/mol; Ea = 132 ± 1 kJ/mol

* * *

From CC(C)([OH2+])C=O
* CC(C)(O)C=[OH+], ΔE -12 ± 1 kJ/mol; Ea = 4 ± 1 kJ/mol  ([1,4] hydrogen shift)
* CC(C)C#[O+].O, ΔE -51 ± 1 kJ/mol; Ea = 148 ± 1 kJ/mol  (loss of water)